Calculated barriers (electronic energies, gas phase; relative to separate molecules; closed-shell steps only; from a machine-learned potential)

C[C@@H]1CC[O:1][CH2:2][C@H:3]1C>>CC(CC[OH:1])[C:3](C)=[CH2:2]
broken O1-C2, C3-H4; formed O1-H4
activation energy 86 ± 1 kcal/mol

C[C@H]1[C@H](C)C[CH2:1][O:2][CH2:3]1>>C[C@@H]([C@H](C)C[CH3:1])[CH:3]=[O:2]
broken C1-O2, C3-H4; formed C1-H4
activation energy 92 ± 2 kcal/mol

C[C@H]1[C@H](C)C[CH2:1][O:2][CH2:3]1>>CC(C[CH:1]=[O:2])C(C)[CH3:3]
broken C1-H4, O2-C3; formed C3-H4
activation energy 95 ± 2 kcal/mol

C[C@@H]1CC[O:1][CH2:2][C@H:3]1C>>CC1CC[O:1][C:3]1(C)[CH3:2]
broken O1-C2, C3-H4; formed O1-C3, C2-H4
activation energy 101 ± 1 kcal/mol

O=C[P:1]12=[C:3]3NS[C:2]13O2.OC(CS)O[OH:4]>>O=C[P:1]1O[C@H:2]2SN[C@@:3]12[O:4]O[C@@H](O)CS
broken P1-C2, O4-H5; formed C2-H5, C3-O4
activation energy 39 ± 1 kcal/mol

CC(P(C)O)[CH3:1].N=[C:2](CS)[Cl:3]>>CC(P(C)O)[CH2:1][C:2](=N)CS.[ClH:3]
broken C1-H4, C2-Cl3; formed C1-C2, H4-Cl3
activation energy 71 ± 1 kcal/mol

CC(C)[P:1](O)[CH3:2].N=[C:3](CS)[Cl:4]>>CC(C)[P:1](O)[Cl:4].N=[C:3](CS)[CH3:2]
broken P1-C2, C3-Cl4; formed P1-Cl4, C2-C3
activation energy 77 ± 1 kcal/mol

C=[C:1](C#N)[CH:2](C)[BH:3]O>>C=[C:1](C#N)[B:3](O)[CH2:2]C
broken C1-C2, B3-H4; formed C1-B3, C2-H4
activation energy 58 ± 1 kcal/mol

C=C(C(C)B[OH:3])[C:1]#[N:2]>>C=C1C(C)B[O:3][C:1]1=[NH:2]
broken O3-H4; formed C1-O3, N2-H4
activation energy 63 ± 1 kcal/mol

CC(B[OH:3])[C:2](C#N)=[CH2:1]>>C[C@@H]1B[O:3][CH2:1][C@H:2]1C#N
broken O3-H4; formed C1-O3, C2-H4
activation energy 80 ± 1 kcal/mol

CC(B[OH:3])[C:2](C#N)=[CH2:1]>>C[C@@H]1B[O:3][CH2:1][C@@H:2]1C#N
broken O3-H4; formed C1-O3, C2-H4
activation energy 81 ± 1 kcal/mol

C=C(C(C)[BH:3]O)[C:1]#[N:2]>>C=C1C(C)[B:3](O)[N:2]=[CH:1]1
broken B3-H4; formed C1-H4, N2-B3
activation energy 83 ± 1 kcal/mol

C/C=C\C1=N[C@@:2]23NC[C@@:1]12[CH2:3]3>>C/C=C\C1=N[C:2]NC[C:1]1=[CH2:3]
broken C1-C2, C2-C3
activation energy 17 ± 1 kcal/mol

C(=C/[CH3:1])/C1=N[C@:3]23C[C@:2]12CN3>>C(/C=C1/N=[C:3]2C[CH:2]1CN2)=[CH2:1]
broken C1-H4, C2-C3; formed C2-H4
activation energy 24 ± 2 kcal/mol

C/C=C\C1=N[C@:4]23C[C@:1]12[CH2:2][NH:3]3>>C/C=C\C1=N[C:4](=[NH:3])C[C:1]1=[CH2:2]
broken C1-C4, C2-N3
activation energy 28 ± 2 kcal/mol

C/C=C\C1=[N:4][C@:3]23C[C@:1]12C[NH:2]3>>C/C=C\C(=[C:1]1/C[N+:2]#[C:3]C1)[NH-:4]
broken C1-C3, N2-H5, C3-N4; formed N4-H5
activation energy 62 ± 1 kcal/mol

C/[CH:1]=C\C1=N[C@]23C[C@]12[CH2:2]N3>>C[CH2:1]/C=C1/[N-][C@]23C[C@]12[CH:2]=[NH+]3
broken C2-H3; formed C1-H3
activation energy 69 ± 2 kcal/mol

C[C:2](C)([CH3:1])[C:3](Cl)=[S:4]>>C[C:2]1(C)[C:3](Cl)([CH3:1])[S:4]1
broken C1-C2; formed C1-C3, C2-S4
activation energy 60 ± 2 kcal/mol

C[C:2](C(=S)Cl)([CH3:1])[CH3:3]>>C[C:2](C(=S)Cl)=[CH2:1].[CH4:3]
broken C1-H4, C2-C3; formed C3-H4
activation energy 74 ± 2 kcal/mol

C[C:2](C)([CH3:1])[C:3](=S)Cl>>C[C:2](C)=[CH2:1].S=[CH:3]Cl
broken C1-H4, C2-C3; formed C3-H4
activation energy 78 ± 1 kcal/mol

C[C:1](C)([CH3:2])[C:3](=S)[Cl:4]>>C[C:1](C)=[C:3]=S.[CH3:2][Cl:4]
broken C1-C2, C3-Cl4; formed C2-Cl4
activation energy 95 ± 1 kcal/mol

CN(CCO)[PH2:1].SC(PCl)[NH:3][OH:2]>>C[N+](CCO)=[PH:1].SC(PCl)[NH2:3].[OH-:2]
broken P1-H4, O2-N3; formed H4-N3
activation energy 60 ± 2 kcal/mol

CCC([C:3](C)(OCO)[N:2]=[CH2:1])=[CH2:4]>>CC/C(=[C:3](/C)OCO)[CH3:4].[CH:1]#[N:2]
broken C1-H5, N2-C3; formed C4-H5
activation energy 41 ± 1 kcal/mol

C=N[C:1](C)(C(CC)=[CH2:4])[O:2][CH2:3]O>>C=N/[C:1](C)=C(\CC)[CH3:4].O[CH:3]=[O:2]
broken C1-O2, C3-H5; formed C4-H5
activation energy 42 ± 1 kcal/mol

C=NC(C)(C(=C)CC)[O:1][CH2:2][OH:3]>>C=NC(C)(C(=C)CC)[OH:1].[CH2:2]=[O:3]
broken O1-C2, O3-H4; formed O1-H4
activation energy 49 ± 1 kcal/mol

C=N[C:1](C)(C(CC)=[CH2:5])[O:2][CH2:3][OH:4]>>C=N/[C:1](C)=C(\CC)[CH2:5][OH:4].[O:2]=[CH2:3]
broken C1-O2, C3-O4; formed O4-C5
activation energy 58 ± 1 kcal/mol

C=C(C(C)(OCO)[N:2]=[CH2:1])[CH2:3]C>>C=C1[C@](C)(OCO)[NH:2][CH2:1][C@H:3]1C
broken C3-H4; formed C1-C3, N2-H4
activation energy 64 ± 2 kcal/mol

C=C(CC)C/C([CH3:1])=[N:2]\O>>C=C(CC)CC(=[CH2:1])[NH:2]O
broken C1-H3; formed N2-H3
activation energy 70 ± 1 kcal/mol

CC[C:2](C/C(C)=N\[OH:3])=[CH2:1]>>CC[CH:2]1CC(C)=N[O:3][CH2:1]1
broken O3-H4; formed C1-O3, C2-H4
activation energy 76 ± 1 kcal/mol

C=C(CC)C/[C:1](C)=N\[OH:2]>>C=C(CC)C[CH:1](C)N=[O:2]
broken O2-H3; formed C1-H3
activation energy 84 ± 1 kcal/mol

CO[CH2:4][O:3][C:2](=O)C(C)=[CH2:1]>>CC([CH3:1])=[C:2]=O.CO[CH:4]=[O:3]
broken C2-O3, C4-H5; formed C1-H5
activation energy 66 ± 1 kcal/mol

COCOC(C(C)=[CH2:1])=[O:2]>>COCOC1=C(C)[CH2:1][O:2]1
formed C1-O2
activation energy 69 ± 1 kcal/mol

COCO[C:3](C(=[CH2:1])[CH3:2])=[O:4]>>COCO[C:3]1([OH:4])C(=[CH2:2])[CH2:1]1
broken C2-H5; formed C1-C3, O4-H5
activation energy 81 ± 1 kcal/mol

C=C(C)C(=O)O[CH2:1][O:2][CH3:3]>>C=C(C)C(=O)O[CH3:1].[O:2]=[CH2:3]
broken C1-O2, C3-H4; formed C1-H4
activation energy 86 ± 1 kcal/mol

COCOC(C(=[CH2:1])[CH3:2])=[O:3]>>COCOC(=C1[CH2:1][CH2:2]1)[OH:3]
broken C2-H4; formed C1-C2, O3-H4
activation energy 86 ± 1 kcal/mol

C[C:2](C(=O)O[CH2:3][O:4]C)=[CH2:1]>>C[C:2]1([O:4]C)C(=O)O[CH2:3][CH2:1]1
broken C3-O4; formed C1-C3, C2-O4
activation energy 102 ± 1 kcal/mol

CN=[C:1]=[N:2]S.COC1(F)S[NH:3]1>>C/N=[C:1](/[NH:2]S)[N:3]1SC1(F)OC
broken N3-H4; formed C1-N3, N2-H4
activation energy 36 ± 1 kcal/mol

COC1(F)S[NH:3]1.C[N:1]=[C:2]=NS>>COC1(F)S[N:3]1/[C:2](=N\S)[NH:1]C
broken N3-H4; formed N1-H4, C2-N3
activation energy 41 ± 1 kcal/mol

CC(=[C:1](C)C)[N:2](C)[CH:3]=[NH:4]>>C/C([CH:1](C)C)=[N:2]\C.[CH:3]#[N:4]
broken N2-C3, N4-H5; formed C1-H5
activation energy 45 ± 1 kcal/mol

CC(C)=C(C)[N:1](C)[CH:2]=[NH:3]>>CC(C)=C(C)[NH:1]C.[CH:2]#[N:3]
broken N1-C2, N3-H4; formed N1-H4
activation energy 66 ± 1 kcal/mol